Computed reactions and their energies (electronic energies, gas phase; reactants and products apart; closed-shell steps only; from a machine-learned potential)

{
  "reactant": "C1OC12NN2.C=CSB(C)C",
  "reactions_ev": [
    {
      "product": "C=CSCC1(OB(C)C)NN1",
      "reaction_energy": -2.47,
      "error": 0.03
    }
  ]
}

{
  "reactant": "CNC(=O)C1CCO1",
  "reactions_ev": [
    {
      "product": "C=CC(=O)NC.C=O",
      "reaction_energy": 0.55,
      "error": 0.02,
      "type": "retro-[2+2] cycloaddition"
    },
    {
      "product": "C=C.CNC(=O)C=O",
      "reaction_energy": 0.43,
      "error": 0.02,
      "type": "retro-[2+2] cycloaddition"
    },
    {
      "product": "CN/C(O)=C1/CCO1",
      "reaction_energy": 1.29,
      "error": 0.02,
      "type": "[1,3] hydrogen shift"
    },
    {
      "product": "C=CC(O)C(=O)NC",
      "reaction_energy": -0.42,
      "error": 0.02
    }
  ]
}

{
  "reactant": "O=C=C1SCCSC1O",
  "reactions_ev": [
    {
      "product": "O=C(O)C1=CSCCS1",
      "reaction_energy": -1.28,
      "error": 0.03,
      "type": "[1,3] shift of a group"
    },
    {
      "product": "O=C1SCCS/C1=C/O",
      "reaction_energy": -0.86,
      "error": 0.03,
      "type": "[1,3] shift of a group"
    },
    {
      "product": "O=C=C(C=O)SCCS",
      "reaction_energy": 0.08,
      "error": 0.03
    },
    {
      "product": "O=C/C(=C/O)SCC=S",
      "reaction_energy": 0.31,
      "error": 0.03
    },
    {
      "product": "O=C/C(=C\\O)SCC=S",
      "reaction_energy": 0.25,
      "error": 0.03
    },
    {
      "product": "O=CSCCSC#CO",
      "reaction_energy": 1.43,
      "error": 0.03
    },
    {
      "product": "O=C=CSCCSC=O",
      "reaction_energy": 0.05,
      "error": 0.03
    }
  ]
}

{
  "reactant": "NP1=CC=1F",
  "reactions_ev": [
    {
      "product": "N/P=C/[C]F",
      "reaction_energy": 1.03,
      "error": 0.02,
      "type": "ring opening"
    },
    {
      "product": "N/P=C\\[C]F",
      "reaction_energy": 1.0,
      "error": 0.02,
      "type": "ring opening"
    },
    {
      "product": "C#CP(N)F",
      "reaction_energy": -1.49,
      "error": 0.02
    },
    {
      "product": "NC1P=C1F",
      "reaction_energy": 0.41,
      "error": 0.02,
      "type": "[1,2] shift of a group"
    }
  ]
}